Addition, calculated (gas phase, electronic energies; relative to separate molecules; closed-shell steps only; from a machine-learned potential)

(barrier, reaction energy; kcal/mol)
C#[N+][O-].OCc1ccco1 → O/N=C\OCc1ccco1: 26 ± 1, -26 ± 1
C=P.N#CCO → CPOCC#N: 28 ± 1, -35 ± 1
C#[N+][O-].OCS → O/N=C\OCS: 28 ± 1, -24 ± 1
C#C[B-](=C)C#[O+].CO/C(Br)=C\N → C=[B-](C#[O+])/C=C/C(Br)(C=N)OC: 33 ± 1, -35 ± 1
O=[O+][O-].OCc1ccc(F)cc1 → OCc1ccc(F)c(OOO)c1: 36 ± 2, -41 ± 1
O=[N+]([O-])CO.[SiH4] → OCN(O)O[SiH3]: 37 ± 1, -33 ± 1
CNC.O=C(O)CCO → CN(C)C(O)(O)CCO: 41 ± 1, +2 ± 1
C=CC=C.NCO → C/C=C\CC(N)O: 52 ± 2, -25 ± 1
C=CC=C.NCO → C/C=C\COCN: 52 ± 1, -12 ± 1
C#CCO.C=C/C=C/OC → C#CCOC(C)/C=C/OC: 52 ± 1, -13 ± 1
C1=COCN1.CSN(C)C=N → CSN(C)/C=N/C1COCN1: 54 ± 1, -20 ± 1
C=CC(=C)OC.NCCO → C=C(OC)C(C)OCCN: 55 ± 1, -13 ± 1
C=CC(=C)C.CP(C)CO → C/C=C(/C)CCP(C)CO: 59 ± 2, -19 ± 1
C=COC.COC(=O)CO → CO/C=C\C(O)(CO)OC: 77 ± 1, +3 ± 1
CCCO.O=CO → CC(CO)C(O)O: 80 ± 1, -4 ± 1